Calculated reaction energies (gas phase, no zero-point energy; reactants and products apart; machine-learned potential)

reaction, reaction energy (kcal/mol)
NC1=C[C@@](N)(O)[C@H]1O>>N/C(O)=C/C(N)=C/O  -8.1 ± 0.6
NC1=C[C@@](N)(O)[C@H]1O>>N.NC1=CC(=O)C1O  3.3 ± 0.6
NC1=C[C@@](N)(O)[C@H]1O>>N/C(O)=C\C(N)=C/O  -7.4 ± 0.6
NC1=C[C@@](N)(O)[C@H]1O>>C=C(N)C(O)C(N)=O  -31.5 ± 0.6
NC1=C[C@@](N)(O)[C@H]1O>>N[C@@]1(O)C[C@]2(N)O[C@H]12  13.7 ± 0.6
C=C(BO)C=N.CN1O/C1=N\N>>C=C(C=N)[BH-](O)N[N+]#CN(C)O  -10.0 ± 0.9
N[C@@H]1B[C@@H](C#CP)O1>>NC1=[O+]C(C#CP)[BH2-]1  -21.6 ± 0.6
OC1CC1=C=S>>O=CCC#CS  -11.4 ± 0.4
OC1CC1=C=S>>[OH+]=CCC#C[S-]  26.2 ± 0.4
OC1CC1=C=S>>O/C=C1/CC1=S  -0.1 ± 0.4
OC1CC1=C=S>>OC1CC#CS1  35.8 ± 0.5
C[C@@H](OC[C@@H](C)Br)ON=S>>C[C@@H](Br)CO[C@H](C)SN=O  -5.4 ± 0.7
C[C@@H](OC[C@@H](C)Br)ON=S>>C=COCC(C)Br.O=NS  21.7 ± 0.7
C[C@@H](OC[C@@H](C)Br)ON=S>>Br.C/C=C/OC(C)ON=S  20.6 ± 0.8
C[C@@H](OC[C@@H](C)Br)ON=S>>C=CON=S.CC(Br)CO  23.9 ± 0.7
CCN=C=CO>>C=C.N#CCO  -6.3 ± 0.4
CCN=C=CO>>CC[NH+]=C=C[O-]  7.9 ± 0.4
CCN=C=CO>>CC/N=C\C=O  -17.7 ± 0.4